Calculated reactions, lowest barriers found (gas phase, no zero-point energy; relative to separate molecules; products apart, ions in contact; closed-shell steps only; machine-learned potential)

Reactions of C=CC(C)=O.c1ccoc1

| product | barrier (kcal/mol) | reaction energy (kcal/mol) |
|---|---|---|
| CC(=O)[C@@H]1C[C@@H]2C=C[C@H]1O2 | 17 ± 1 | -12 ± 1 |
| C=C[C@@]1(C)O[C@H]2C=C[C@@H]1O2 | 30 ± 1 | 8 ± 1 |
| C=C[C@@]1(C)O[C@@H]2C=C[C@H]1O2 | 30 ± 1 | 9 ± 1 |
| CC1=CC[C@@H]2C=CO[C@@H]2O1 | 31 ± 1 | -12 ± 1 |
| C/C(O)=C/Cc1ccco1 | 32 ± 1 | -17 ± 1 |
| C/C(O)=C/Cc1ccoc1 | 39 ± 1 | -15 ± 1 |
| C=CC(=C)OC1C=COC1 | 47 ± 1 | 12 ± 1 |
| C=C(C(C)=O)C1C=CCO1 | 57 ± 1 | -6 ± 1 |
| C=C=C(C)OC1C=COC1 | 62 ± 1 | 26 ± 1 |

Reactions of C=N/N=C/C.O=C1OC1(O)Br

| product | barrier (kcal/mol) | reaction energy (kcal/mol) |
|---|---|---|
| C=[NH+]/N=C/C.O=C([O-])C(=O)Br | -11 ± 1 | -20 ± 1 |
| C=[N+](/N=C/C)C(O)(Br)C(=O)[O-] | 1 ± 1 | -26 ± 1 |

Reactions of C1=CON2CCC2N=1

| product | barrier (kcal/mol) | reaction energy (kcal/mol) |
|---|---|---|
| C1=NCC1.N#CC=O | 6 ± 1 | -54 ± 1 |
| C1=CON=CN=1.C=C | 57 ± 2 | 28 ± 1 |

Reactions of C/N=C(\O)S.C1OCC2=C1N2

| product | barrier (kcal/mol) | reaction energy (kcal/mol) |
|---|---|---|
| C=N[C@@](O)(S)[C@]12COC[C@H]1N2 | 5 ± 1 | -86 ± 1 |

Reactions of C[C@@]1(Cl)C[C@]12C[C@@H]2O

| product | barrier (kcal/mol) | reaction energy (kcal/mol) |
|---|---|---|
| C/C(CCl)=C1/CC1O | 58 ± 2 | -4 ± 1 |
| C=C1C[C@]12C[C@@H]2O.Cl | 61 ± 1 | 29 ± 1 |
| CC1=C[C@]12C[C@@H]2O.Cl | 68 ± 1 | 42 ± 1 |
| CC(O)(Cl)CC1=CC1 | 80 ± 1 | 3 ± 1 |
| CC1(Cl)CC12C=C2.O | 80 ± 1 | 37 ± 1 |

Reactions of C=NC(CCN)NSN=S

| product | barrier (kcal/mol) | reaction energy (kcal/mol) |
|---|---|---|
| C=NC(=N)CCN.S=NS | 31 ± 1 | 13 ± 1 |
| S=NSNC1CCNCN1 | 45 ± 1 | -14 ± 1 |
| C=CC(N=C)NSN=S.N | 70 ± 1 | 17 ± 1 |

Reactions of CP(C)CC(N)=O

| product | barrier (kcal/mol) | reaction energy (kcal/mol) |
|---|---|---|
| CP(C)CC(=N)O | 45 ± 1 | 12 ± 1 |
| C=C(N)OP(C)C | 55 ± 1 | 17 ± 1 |
| C=C(N)O.C=PC | 55 ± 1 | 55 ± 1 |
| CP(C)/C=C(\N)O | 63 ± 1 | 19 ± 1 |
| CP(C)/C=C(/N)O | 63 ± 1 | 17 ± 1 |
| CP(C)C=C=O.N | 72 ± 1 | 33 ± 1 |
| CP1CC(N)(O)C1 | 76 ± 1 | 25 ± 1 |
| CP(C)C.N=C=O | 85 ± 1 | 16 ± 1 |
| C.CP1CC(=O)N1 | 90 ± 1 | 14 ± 1 |

Reactions of C/C=C/N[N+](=O)[O-]

| product | barrier (kcal/mol) | reaction energy (kcal/mol) |
|---|---|---|
| CC(C=N)ON=O | 35 ± 1 | -14 ± 1 |
| C/C=C/N=[N+](\[O-])O | 36 ± 1 | 5 ± 1 |
| CC=C=N.O=NO | 63 ± 1 | 8 ± 1 |
| C/C=C/O[N+](=N)[O-] | 66 ± 1 | 15 ± 1 |

Reactions of BrC1=NC=C=CO1

| product | barrier (kcal/mol) | reaction energy (kcal/mol) |
|---|---|---|
| C#C/C=N\C(=O)Br | 4 ± 1 | -33 ± 1 |
| C#CC=O.N#CBr | 29 ± 1 | -6 ± 1 |
| Br[C@@]12OC=C3[C@@H]1N32 | 55 ± 2 | 52 ± 1 |

Reactions of C=CN(C)C.O=CCc1ccncc1

| product | barrier (kcal/mol) | reaction energy (kcal/mol) |
|---|---|---|
| CC(O/C=C/c1ccncc1)N(C)C | 25 ± 1 | -13 ± 1 |
| C=CN(C)CC1C=NCC=C1CC=O | 62 ± 1 | 8 ± 1 |

Reactions of CC(C)(C)/C=C\CB(O)O

| product | barrier (kcal/mol) | reaction energy (kcal/mol) |
|---|---|---|
| C=CC(B(O)O)C(C)(C)C | 44 ± 1 | 1 ± 1 |
| C/C=C\C(C)(C)C.O=BO | 67 ± 1 | 25 ± 1 |
| C=CC=C(C)C.CB(O)O | 88 ± 1 | 16 ± 1 |

Reactions of CC(=O)CN.c1ccoc1

| product | barrier (kcal/mol) | reaction energy (kcal/mol) |
|---|---|---|
| C[C@@]1(CN)O[C@@H]2C=C[C@H]1O2 | 29 ± 1 | 7 ± 1 |
| C/C(=C/N)OC1C=COC1 | 44 ± 1 | 11 ± 1 |
| C=C(CN)OC1CC=CO1 | 51 ± 1 | 12 ± 1 |
| CC(=O)CNC1C=CCO1 | 55 ± 1 | -5 ± 1 |
| NCC(=O)CC1C=CCO1 | 58 ± 1 | -3 ± 1 |
| CC(=O)CNC1CC=CO1 | 58 ± 1 | -6 ± 1 |